Calculated reactions (gas phase, no zero-point energy; relative to separate molecules; closed-shell steps only; from a machine-learned potential, ±0.7 kcal/mol)

NN1/C(=[CH:2]\O)[CH2:1]1.SC1([CH:4]=[NH:3])CC1 → NN1C([C@@H:2](O)[C@@H:4](C2(S)CC2)[NH2:3])=[CH:1]1 (addition): broken C1–H5; formed C2–C4, H5–N3; ΔE +1.3 kcal/mol; Ea = 52.4 kcal/mol

* * *

C[SiH2][C@@H]1CC[C@]([NH2:1])([SH:2])CC1 → C[SiH2][C@@H]1CC[C@]([NH3+:1])([S-:2])CC1 ([1,3] hydrogen shift): broken S2–H3; formed N1–H3; ΔE +20.5 kcal/mol; Ea = 30.3 kcal/mol

C[SiH2][C@H]1CC[C@@:1](N)([SH:2])[CH2:3]C1 → C[SiH2]C(CC[C:1](N)=[S:2])C[CH3:3] (rearrangement): broken C1–C3, S2–H4; formed C3–H4; ΔE +4.4 kcal/mol; Ea = 73.5 kcal/mol

C[SiH2][C@@H]1CC[C@@:2](S)([NH2:3])[CH2:1]C1 → C[SiH2]C(CC[C:2](S)=[NH:3])C[CH3:1] (rearrangement): broken C1–C2, N3–H4; formed C1–H4; ΔE +15.2 kcal/mol; Ea = 103.0 kcal/mol